Isomers by computed energy, kcal/mol (gas phase, no zero-point energy; best shapes found; from a machine-learned potential, ±0.6 kcal/mol)

isomer,energy
C=CCC(=C)C(=C)F,0.0
C=C[C@@H]1C[C@@]1(F)C=C,10.5
C=C[C@@H]1C[C@]1(F)C=C,10.8
C=C=C(F)CCC=C,18.9